Loss of carbon dioxide, calculated (gas phase, electronic energies; products apart; closed-shell steps only)

reaction energy, barrier in kJ/mol
- O=C=C1OCCOC(=O)S1 → O=C=C1OCCS1.O=C=O: -65 ± 3, 256 ± 9
- C[C@]1(F)N[C@H]1C(=O)O → CC1(F)CN1.O=C=O: -16 ± 2, 318 ± 2
- O=C=C1OCCOC(=O)S1 → O=C1CCOC1=S.O=C=O: -183 ± 3, 250 ± 9
- C=C(C#CNC)OC=O → C=C=C=CNC.O=C=O: -79 ± 3, 215 ± 3
- O=C(O)O[C@H]1CC[C@@H]2C[C@@H]21 → O=C=O.O[C@H]1CC[C@@H]2C[C@@H]21: 23 ± 2, 182 ± 2